Easiest reactions found, calculated (gas phase, electronic energies; reactants and products apart; machine-learned potential)

reaction, barrier, reaction energy (kJ/mol)
COC1C(=O)C(CF)=C1C >> CO/C=C(\C)C(=C=O)CF  107 ± 3  4 ± 3
COC1C(=O)C(CF)=C1C >> C=O.CC1=CC(=O)C1CF  219 ± 3  46 ± 3
COC1C(=O)C(CF)=C1C >> C=C1C(=C)C(OC)C1=O.F  279 ± 3  76 ± 3
COC1C(=O)C(CF)=C1C >> CO[C@H]1[C@@]2(C)/C(=C\F)[C@@]12O  300 ± 3  192 ± 3
COC1C(=O)C(CF)=C1C >> C=C1C(CF)=C(O)C1OC  370 ± 3  62 ± 3
C=CC(=C=N)C(C)Br >> Br.C=C/C(C#N)=C/C  122 ± 2  -33 ± 3
C=CC(=C=N)C(C)Br >> C=C/C(=C/C)C(=N)Br  133 ± 2  -36 ± 2
C=CC(=C=N)C(C)Br >> CC(Br)C1=CCC1=N  155 ± 2  -9 ± 2
C=CC(=C=N)C(C)Br >> C/C=C(\C#N)C(C)Br  164 ± 2  -110 ± 2
C=CC(=C=N)C(C)Br >> C=C[C@]1([C@H](C)Br)C=N1  262 ± 2  76 ± 2
C=CC(=C=N)C(C)Br >> C=CBr.C=CC#CN  285 ± 2  176 ± 2
[SiH3]SC1=CCCC=C1 >> [SiH3]SC1=CC=CCC1  187 ± 2  -4 ± 2
[SiH3]SC1=CCCC=C1 >> [SiH2]=[S+][C-]1C=CCCC1  214 ± 9  129 ± 9
[SiH3]SC1=CCCC=C1 >> C1=C2S[SiH2]C2CCC1  239 ± 2  -48 ± 2
[SiH3]SC1=CCCC=C1 >> [SiH3]SC1=C[C@H]2C[C@H]2C1  263 ± 2  46 ± 2
[SiH3]SC1=CCCC=C1 >> [SiH3]S[C@H]1[C@@H]2C=CC[C@@H]21  323 ± 3  51 ± 2
NC1N=CCC1=C=S >> N=C/N=C\CC#CS  152 ± 2  122 ± 2
NC1N=CCC1=C=S >> N=C/N=C\CC=C=S  208 ± 2  65 ± 2
NC1N=CCC1=C=S >> N.S=C=C1C=CN=C1  214 ± 2  31 ± 2
NC1N=CCC1=C=S >> N/C=N/CC=C=C=S  240 ± 2  90 ± 2
NC1N=CCC1=C=S >> NC1=C(C=S)CC=N1  256 ± 3  -105 ± 2
NC1N=CCC1=C=S >> N=CCC(=C=S)C=N  267 ± 2  38 ± 2
NC1N=CCC1=C=S >> N/C=N/C=C\C=C=S  278 ± 3  13 ± 2
C=C=CC=C=S.N#CC(N)Br >> C=C=C/C=C(/[S-])[NH2+]C(Br)C#N  53 ± 3  9 ± 3
C=C=CC=C=S.N#CC(N)Br >> C#C[C@H](C=C=S)C(=N)[C@H](N)Br  135 ± 3  -46 ± 3
C=C=CC=C=S.N#CC(N)Br >> NC(Br)/C=N/CC#CC=C=S  168 ± 3  -24 ± 3
C=NSC.CCP/C=C/N >> CCPC(C=N)CNSC  127 ± 3  -69 ± 3
C=NSC.CCP/C=C/N >> CCPC(C=N)N(C)SC  189 ± 3  -38 ± 3